Loss of hydrogen bromide: 12 computed examples (gas phase, no zero-point energy; products apart, ions in contact; closed-shell steps only; from a machine-learned potential)

barrier, reaction energy in kcal/mol
- CC1=C(O)C1Br → Br.CC1=CC1=O: 12.8 ± 0.5, 6.0 ± 0.5
- C=C[C@H]1CCCC[C@@H]1Br → Br.C=CC1C=CCCC1: 57.2 ± 0.6, 22.7 ± 0.7
- CC1=C(O)C1Br → Br.C=C1C=C1O: 29.6 ± 0.4, 29.7 ± 0.5
- CC([NH3+])Br → Br.CC=[NH2+]: 44.0 ± 0.3, 4.4 ± 0.3
- C=N[C@]1(Br)C[C@@H](C)N1 → Br.C=NC1=CC(C)N1: 28.3 ± 0.6, 24.9 ± 0.6
- C=C1C=C(Br)NC(=N)C1C → Br.C=C1C=C=NC(=N)C1C: 74.2 ± 0.7, 63.6 ± 0.8
- C[C@@H](Br)[C@H](CCO)[C@H](C)O → Br.C/C=C(/CCO)C(C)O: 53.3 ± 0.7, 20.2 ± 0.7
- C#CC1(Br)COB[SiH2]1 → Br.C#CC1=COB[SiH2]1: 49.2 ± 0.6, 12.6 ± 0.6
- C=C(Br)C(CN)CP → Br.C=C=C(CN)CP: 64.6 ± 0.6, 30.4 ± 0.6
- FCC(Cl)Br → Br.F/C=C\Cl: 61.4 ± 0.4, 19.3 ± 0.4
- N=C=C(O)Br → Br.N=C=C=O: 51.7 ± 2.0, 19.5 ± 0.4
- O=C1OC(CCCl)=CC1Br → Br.O=C1C=C/C(=C\CCl)O1: 42.8 ± 0.7, 12.5 ± 0.7